Isomers by computed energy, kJ/mol (electronic energies, gas phase; best shapes found)

isomer,energy
CC1=CCCC(C)=C1,0
C=C1CCC=C(C)C1,15 ± 1
C=C/C(C)=C\C(=C)C,90 ± 1

isomer,energy
CC1=CC(=O)C(C=O)O1,0
CC1=CC(=O)OC=CO1,51 ± 2
C=C=CC(=O)O/C=C\O,133 ± 2
C[C@]1(C=C=O)O[C@H]1C=O,146 ± 2
CC1=[O+][CH-][C@H]2OC(=O)[C@@H]12,214 ± 2
CC1=C=C(O)OC=CO1,253 ± 2
CC1=CC(=O)[OH+][C-]=CO1,350 ± 2

isomer,energy
NC(=O)C(=S)CNC=O,0
NC(=O)C1NCC(=S)O1,27 ± 3
N/C(O)=C1\NCC(=S)O1,129 ± 3

isomer,energy
CN([SiH3])Cc1ccco1,0
CN([SiH3])CC#CCC=O,139 ± 3
CN([SiH3])CC#C/C=C/O,157 ± 3
CN([SiH3])C=C=C1CC1O,231 ± 3
CN([SiH3])CC1=C=CCO1,274 ± 3